Ring closure (ring of 4), calculated barrier and reaction energy (electronic energies, gas phase; closed-shell steps only)

(barrier, reaction energy; kJ/mol)
C#CCC/C=C/C=C\C | C#CCC[C@@H]1C=C[C@@H]1C | 211 ± 2 | 52 ± 2
C=C=C(CO)/C(C)=C/N | C=C1C(CO)=C(C)C1N | 125 ± 3 | -11 ± 3
C=C(CC)/C(=C\N)CC | CCC1=C(CC)C(N)C1 | 224 ± 3 | 31 ± 3
C#CC(=C=C)NC | C=C1C=C=C1NC | 230 ± 2 | 85 ± 2
C=CC(=C=CO)CC | CCC1=CC/C1=C\O | 156 ± 1 | -23 ± 1
C/C=C(C)\C(COC)=C(\C)Br | COCC1=C(C)[C@@H](C)[C@]1(C)Br | 201 ± 3 | -2 ± 3